Loss of water, calculated (gas phase, no zero-point energy; products apart; closed-shell steps only; ±0.016 eV)

(reaction energy; eV)
C[C@H]1CCC(O)(O)[C@H]1O | C[C@H]1CC=C(O)[C@H]1O.O | +0.85
CC/C(=C\CO)CCl | C=C/C(=C/C)CCl.O | +0.34
NC(=O)CCC(=O)O | O.O=C1CCC(=O)N1 | +0.29
OCC1=C(O)CCCC1 | C=C1CCCCC1=O.O | +0.16
OCC1=C(O)CCCC1 | C=C1CCCC=C1O.O | +0.43